Retro-[2+2] cycloaddition, calculated barrier and reaction energy (gas phase, electronic energies; products apart; closed-shell steps only; from a machine-learned potential)

barrier, reaction energy in kJ/mol
N[C@H]1O[C@@H](F)O1>>NC=O.O=CF  82 ± 2  -59 ± 2
C=C[C@@]1(N)C[C@H](C)O1>>C=CC(=C)N.CC=O  155 ± 2  +37 ± 2
CC[C@@]1(C)N[C@H](N)[C@@H]1C#N>>CC/C(C)=C/C#N.N=CN  175 ± 3  +10 ± 3
CC1C=NC1=S>>C#N.CC=C=S  201 ± 9  +26 ± 2
CN[C@@]1(NCN)C[C@H](C)N1>>C=CC.CNC(=N)NCN  220 ± 3  -6 ± 3
CNN1CCC1O>>C=C.CN/N=C\O  227 ± 9  +26 ± 2
C=C[C@@]1(C)N[C@@H](C)N1CCl>>C/C=N\CCl.C=CC(C)=N  232 ± 3  +35 ± 3
C=C[C@@H](C)[C@]1(F)CNC1=O>>C=CC(C)C(=C)F.N=C=O  235 ± 3  +31 ± 3
C[C@@]1(Cl)CC[C@]1(CC=O)NO>>C=C(C)Cl.C=C(CC=O)NO  264 ± 9  +90 ± 3
C#COC1CCC1>>C#COC=C.C=C  290 ± 8  +104 ± 1